[R]c1ccco1 with 1,3-butadiene ([4+2] cycloaddition): computed barriers against R (gas phase, electronic energies; relative to separate molecules; lowest routes found; machine-learned potential, ±0.02 eV)

R = methoxycarbonyl: C=CC=C.COC(=O)c1ccco1 → COC(=O)[C@@]12CC=CC[C@@H]1C=CO2

| R | barrier (eV) | reaction energy (eV) |
|---|---|---|
| fluoro | 1.09 | -1.61 |
| bromo | 1.18 | -1.42 |
| methoxycarbonyl | 1.22 | -0.95 |
| H | 1.25 | -1.07 |
| hydroxy | 1.19 | -1.35 |